Isomers by computed energy, kcal/mol (gas phase, electronic energies; best shapes found; ±0.6 kcal/mol)

O=c1cccn[nH]1 < Oc1cccnn1 < C=C/C=N\N=C=O < O=C1CC=CN=N1 < O=C1C2CC=NN12
0.0, 6.5, 32.0, 36.9, 53.1

CC1(C)CCNC=C1O < CC1(C)CCOC1C=N < C=CC(C)(C)C(O)C=N < C[C@@H]1O[C@@H](C=N)C1(C)C < C=CC(C)(C)/C(O)=C\N
0.0, 5.2, 12.5, 17.8, 18.8

CN(C)C1CCN=N1 < CN(C)C1CC=[NH+][N-]1 < C[N+](C)=C1CC[N-]N1
0.0, 20.2, 23.8

Fc1ccc(C2CCN=N2)cc1 < Fc1ccc(C2CC=[NH+][N-]2)cc1 < FC1=CC=C2[C@@H](C1)N1N=CC[C@@H]21
0.0, 22.0, 43.2

C/N=C1\CC=CSC1 < C=NC1C=CCSC1 < CN1C=CCSC=C1 < CN1[C@@H]2C=CSC[C@@H]21 < C=CN(C)/C=C\C=S
0.0, 5.4, 8.9, 16.6, 18.1

BrC1CCN=N1 < BrC1CN=NC1 < BrC1CC=[NH+][N-]1 < BrN1CCC=N1
0.0, 0.2, 15.2, 18.7